Hydrogen shift, calculated reaction energy and barrier (electronic energies, gas phase; closed-shell steps only; from a machine-learned potential, ±0.6 kcal/mol)

reaction energy, barrier in kcal/mol
CN1CCNC(Cl)C1 → CN1[CH-]C[NH2+]C(Cl)C1: 76, 82
C=C1CN2CON=C2OC1=S → C=C1C[N+]2=C(NO[CH-]2)OC1=S: 54, 74
C[BH2-][S+]=C=NCc1ccc(F)cc1 → C[BH2-]SC#[N+]/C=C1/C=CC(F)=CC1: 25, 99
CN1CN=C(O)CO1 → C[NH+]1C[N-]C(O)=CO1: 50, 61
C=C=C1OCC(S)C1=S → C=C=C1[OH+]CC(S)=C1[S-]: 52, 69
CCC1=CC=CCN1 → CCC1=[NH+][CH-]C=CC1: 23, 49
CN1CCNC(Cl)C1 → CN1[CH-]C(Cl)[NH2+]CC1: 74, 81
CC1(C)SCCC1=S → CC1(C)[SH+]CC=C1[S-]: 46, 56
CC1=C(SN)CCPO1 → CC1=[O+][P-]CCC1SN: 32, 41
CC[C@]1(C)OC[C@H]1SF → CCC1(C)[OH+]C[C-]1SF: 53, 74